[1,2] hydrogen shift: 12 computed examples (gas phase, electronic energies; closed-shell steps only)

(reaction energy, barrier; kcal/mol)
BrC1C=C[C]S1 → BrC1=[S+][C-]=CC1: 19.3 ± 0.4, 36.1 ± 0.4
C/C(=N\CO)C1(C)CN1S → C/C(=N\CO)C1(C)C[NH+]1[S-]: 5.2 ± 0.7, 43.6 ± 0.7
C=C(C)c1c(C)[nH][nH]c1=S → C=C(C)C1=C([S-])[NH+]=NC1C: 28.3 ± 2.1, 47.5 ± 0.7
CC1=C(C)PNN1 → CC1=[NH+]N[P-]C1C: 32.3 ± 0.7, 56.2 ± 2.1
C#CC(=O)OSC → C#CC(=O)O[SH+][CH2-]: 30.4 ± 0.5, 62.5 ± 0.5
CCCOC/N=N\C → [CH2-]/[NH+]=N\COCCC: 8.4 ± 0.6, 62.5 ± 0.6
C=NCC1=C(C)C1Cl → C=[NH+][CH-]C1=C(C)C1Cl: 17.4 ± 0.6, 63.1 ± 0.6
CC1=NOCN=C1 → CC1=NOC=[NH+][CH-]1: 24.5 ± 0.5, 66.8 ± 0.5
CO/C=N\C(C)C(=O)F → CO/C=[NH+]\C(C)=C(/[O-])F: 22.4 ± 0.6, 77.3 ± 0.6
C=C1C=NCC1F → C=C1[C]NCC1F: 33.1 ± 0.5, 79.2 ± 0.5
C=C=C=NB(C)ON=C → [CH]NOB(C)N=C=C=C: 40.2 ± 0.7, 79.4 ± 0.7
C[SiH]1C=NCC(O)=N1 → C[SiH]1[C]NCC(O)=N1: 36.4 ± 0.6, 81.5 ± 0.6